Easiest calculated reactions found for NC(=O)CS, by partner (gas phase, no zero-point energy; reactants and products apart; closed-shell steps only; machine-learned potential, ±0.6 kcal/mol)

boron trifluoride: [NH2+]=C(O)CS[B-](F)(F)F, barrier 5.0 kcal/mol, ΔE 3.9 kcal/mol
nitrone: CN(O)CSCC(N)=O, barrier 11.2 kcal/mol, ΔE -18.9 kcal/mol
hydroxyborane: NC(CS)OBO, barrier 11.3 kcal/mol, ΔE -37.5 kcal/mol
performic acid: NC(=O)C[SH]=O.O=CO, barrier 11.6 kcal/mol, ΔE -41.6 kcal/mol
phosphaethene: CPOC(=N)CS, barrier 17.6 kcal/mol, ΔE -21.8 kcal/mol
N,N-dimethylvinylamine: CC(OC(=N)CS)N(C)C, barrier 23.6 kcal/mol, ΔE -1.0 kcal/mol
hydrogen sulfide: NC(O)(S)CS, barrier 26.5 kcal/mol, ΔE 4.8 kcal/mol
cyclopentadiene: C1=CCC=C1.N=C(O)CS, barrier 27.5 kcal/mol, ΔE 11.7 kcal/mol
dimethylamine: CN(C)C(N)(O)CS, barrier 36.9 kcal/mol, ΔE 1.2 kcal/mol
1,3-butadiene: C=CC(C)[SH+]/C=C(/N)[O-], barrier 37.5 kcal/mol, ΔE 18.8 kcal/mol
hydrazine: NNC(N)(O)CS, barrier 43.8 kcal/mol, ΔE -1.6 kcal/mol
formonitrile oxide: C#N.NC(=O)C[SH]=O, barrier 44.8 kcal/mol, ΔE -29.8 kcal/mol
phosphine: NC(O)(P)CS, barrier 49.0 kcal/mol, ΔE 4.8 kcal/mol
trimethylphosphine: C.CP(C)NC(=O)CS, barrier 89.4 kcal/mol, ΔE -6.5 kcal/mol